[R]CC(N)CC=C: computed barriers against R (electronic energies, gas phase; products apart; closed-shell steps only; lowest routes found; machine-learned potential)

R = silyl: C=CCC(N)C[SiH3] → C=CCC=N.C[SiH3]

barrier, reaction energy (kcal/mol)
R = silyl, 99.6 ± 0.5, 17.4 ± 0.5
R = H, 87.4 ± 2.0, 16.1 ± 0.4
R = phenyl, 100.6 ± 0.8, 19.7 ± 0.8
R = 4-chlorophenyl, 76.6 ± 2.2, 19.3 ± 0.9
R = bromo, 86.5 ± 0.5, 21.2 ± 0.5